Computed reactant, transition state and product (electronic energies, gas phase; ±2 kJ/mol)

CCCC1=NCCC1 → CC/C=C1\CCCN1 ([1,3] hydrogen shift)

21
reactant, positions in Å
C 0.29 3.08 1.24
C 0.00 1.60 1.04
C 0.55 1.09 -0.29
C 0.31 -0.37 -0.50
N 1.26 -1.22 -0.50
C 0.70 -2.55 -0.76
C -0.82 -2.43 -0.56
C -1.07 -0.94 -0.76
H -0.17 3.67 0.45
H 1.36 3.27 1.23
H -0.11 3.44 2.19
H 0.45 1.02 1.85
H -1.07 1.42 1.09
H 1.63 1.27 -0.34
H 0.08 1.65 -1.10
H 0.95 -2.83 -1.78
H 1.17 -3.28 -0.10
H -1.08 -2.72 0.46
H -1.39 -3.06 -1.24
H -1.36 -0.70 -1.78
H -1.83 -0.52 -0.10

21
transition state, 300 kJ/mol above the reactant
C 0.35 3.37 0.73
C -0.34 2.01 0.76
C 0.40 1.00 -0.08
C 0.04 -0.39 -0.12
N 1.14 -1.09 -0.31
C 0.81 -2.40 -0.89
C -0.59 -2.66 -0.31
C -1.18 -1.25 -0.11
H 0.39 3.75 -0.29
H 1.37 3.29 1.09
H -0.18 4.10 1.35
H -0.38 1.65 1.80
H -1.37 2.12 0.43
H 1.69 0.07 -0.22
H 0.63 1.35 -1.09
H 0.79 -2.34 -1.98
H 1.55 -3.15 -0.60
H -0.49 -3.15 0.65
H -1.20 -3.29 -0.95
H -1.84 -0.95 -0.93
H -1.75 -1.15 0.82

21
product, +32 kJ/mol relative to the reactant
C -0.50 3.13 0.24
C -0.43 1.86 1.09
C 0.66 0.94 0.64
C 0.46 -0.31 0.19
N 1.47 -1.20 -0.21
C 0.90 -2.18 -1.13
C -0.47 -2.41 -0.50
C -0.87 -1.01 0.00
H -0.72 2.89 -0.80
H 0.45 3.66 0.27
H -1.27 3.81 0.61
H -0.27 2.14 2.13
H -1.39 1.35 1.05
H 2.33 -0.77 -0.51
H 1.68 1.32 0.68
H 0.79 -1.78 -2.14
H 1.51 -3.08 -1.17
H -0.38 -3.10 0.33
H -1.19 -2.82 -1.21
H -1.46 -0.48 -0.74
H -1.44 -1.05 0.92

Bond lengths, start to saddle to product (Å; atoms in order): C3-H14 1.09, 1.60, 2.65; N5-H14 2.53, 1.29, 1.01


C=NC(C)(F)C1=CCC1 → C=CC(=C)C(C)(F)N=C (ring opening)

19
reactant, positions in Å
C 0.89 1.39 -2.32
N 0.70 1.33 -1.07
C -0.47 0.65 -0.58
C -1.31 1.62 0.21
F -1.27 0.16 -1.62
C -0.04 -0.53 0.23
C -0.34 -1.83 0.20
C 0.56 -2.17 1.37
C 0.91 -0.65 1.40
H 0.22 0.94 -3.05
H 1.78 1.91 -2.68
H -1.59 2.46 -0.42
H -2.21 1.12 0.57
H -0.74 1.99 1.06
H -0.99 -2.42 -0.43
H 1.40 -2.82 1.13
H 0.05 -2.54 2.26
H 1.95 -0.42 1.18
H 0.62 -0.13 2.31

19
transition state, 150 kJ/mol above the reactant
C 1.12 1.18 -2.25
N 0.83 1.22 -1.02
C -0.41 0.63 -0.57
C -1.31 1.72 -0.01
F -1.12 0.03 -1.62
C -0.09 -0.44 0.43
C -0.55 -1.73 0.48
C 0.44 -2.43 1.23
C 0.84 -0.33 1.50
H 0.49 0.70 -3.00
H 2.05 1.63 -2.57
H -1.52 2.45 -0.79
H -2.23 1.27 0.34
H -0.81 2.21 0.82
H -1.49 -2.14 0.12
H 1.45 -2.45 0.84
H 0.20 -3.23 1.93
H 1.74 0.27 1.42
H 0.48 -0.50 2.50

19
product, -27 kJ/mol relative to the reactant
C 1.24 1.39 -2.17
N 0.85 1.43 -0.97
C -0.22 0.57 -0.55
C -1.41 1.43 -0.15
F -0.66 -0.26 -1.59
C 0.23 -0.34 0.57
C -0.62 -1.51 0.81
C -0.18 -2.68 1.28
C 1.30 -0.05 1.32
H 0.81 0.72 -2.92
H 2.04 2.05 -2.47
H -1.75 1.99 -1.02
H -2.22 0.81 0.22
H -1.10 2.13 0.63
H -1.67 -1.42 0.57
H 0.87 -2.85 1.47
H -0.85 -3.50 1.46
H 1.91 0.81 1.11
H 1.55 -0.67 2.17

Bond lengths, start to saddle to product (Å; atoms in order): C8-C9 1.56, 2.15, 3.02


NC1N=NC(N)(N)O1 → N=C(N)/N=N\C(N)O

15
reactant, positions in Å
N -1.14 -1.97 -0.39
C -1.37 -0.66 0.11
N -0.88 -0.62 1.52
N 0.13 0.08 1.60
C 0.47 0.65 0.25
N 0.78 2.03 0.40
N 1.56 -0.13 -0.27
O -0.68 0.41 -0.52
H -0.14 -2.15 -0.46
H -1.56 -2.09 -1.30
H -2.44 -0.44 0.09
H -0.01 2.53 0.80
H 0.99 2.44 -0.50
H 2.41 0.11 0.21
H 1.68 0.08 -1.25

15
transition state, 177 kJ/mol above the reactant
N -1.21 -2.23 -0.56
C -1.33 -0.79 -0.37
N -0.99 -0.66 1.13
N -0.10 0.12 1.46
C 0.76 0.88 0.60
N 0.91 2.13 1.05
N 1.59 0.30 -0.25
O -0.62 0.01 -1.14
H -0.22 -2.47 -0.60
H -1.58 -2.44 -1.48
H -2.40 -0.56 -0.36
H 0.33 2.44 1.81
H 1.47 2.79 0.54
H 2.35 0.87 -0.59
H 0.83 -0.13 -0.94

15
product, +73 kJ/mol relative to the reactant
N -0.77 -2.03 -0.58
C -1.41 -0.78 -0.33
N -1.17 -0.49 1.12
N -0.23 0.20 1.52
C 0.81 0.74 0.67
N 1.00 2.05 0.95
N 1.49 -0.03 -0.10
O -1.12 0.27 -1.20
H 0.23 -1.92 -0.58
H -1.09 -2.44 -1.45
H -2.49 -0.91 -0.38
H 0.57 2.41 1.79
H 1.85 2.50 0.66
H 2.31 0.45 -0.46
H -0.17 0.24 -1.36

Bond lengths, start to saddle to product (Å; atoms in order): C5-O8 1.40, 2.39, 2.73; N7-H15 1.01, 1.11, 2.11; O8-H15 2.50, 1.46, 0.96